Loss of formaldehyde, calculated (gas phase, electronic energies; products apart, ions in contact; closed-shell steps only; ±0.6 kcal/mol)

(barrier, reaction energy; kcal/mol)
COC/C=C(\[O-])CB(O)O | C=CC(O)CB([O-])O.C=O | 45 | 21
O=C(C#CCl)CO | C=O.O=C=C=CCl | 46 | 16
C#COC(C)(F)OCO | C#COC(C)(O)F.C=O | 53 | 13
COC1CCNN=C1CF | C=O.FCC1=CCCNN1 | 62 | 21
CC1(C=S)OCOC1=N | C=O.CC1(C=S)NC1=O | 63 | 40
C=C([O-])CCO | C=C(C)[O-].C=O | 73 | 18
C=C([O-])CO | C=C[O-].C=O | 85 | 19
CCOC(=O)C(=O)OC | C=O.CCOC(O)=C=O | 94 | 75
[O-]/C(=C\CCO)CO | C=O.[O-]/C=C\CCO | 94 | 23
C[C@](N)(CP)[C@@H](CO)CCl | C=O.CC(N)(CP)CCCl | 97 | 18